Calculated reactions (gas phase, no zero-point energy; products apart; closed-shell steps only; from a machine-learned potential)

C[C:1]1([CH3:2])C([SiH3])CC[O:3]1>>C[C:1](C([SiH3])CC[OH:3])=[CH2:2]
broken C1-O3, C2-H4; formed O3-H4
ΔE = +0.55 ± 0.03 eV, Ea = 2.75 ± 0.02 eV

C[C:1]1(C)[O:2]CC[CH:3]1[SiH3]>>C[C:1](C)=[C:3]([SiH3])CC[OH:2]
broken C1-O2, C3-H4; formed O2-H4
ΔE = +0.48 ± 0.03 eV, Ea = 3.27 ± 0.02 eV

CC1(C)C([SiH3])[CH2:3][CH2:2][O:1]1>>CC(C)(C([SiH3])[CH:3]=[CH2:2])[OH:1]
broken O1-C2, C3-H4; formed O1-H4
ΔE = +0.41 ± 0.02 eV, Ea = 3.71 ± 0.02 eV

CC1(C)[O:1][CH2:2]C[CH:3]1[SiH3:4]>>CC(C)([O:1][SiH3:4])[CH:3]1C[CH2:2]1
broken O1-C2, C3-Si4; formed O1-Si4, C2-C3
ΔE = -0.34 ± 0.02 eV, Ea = 3.79 ± 0.03 eV


CN[C@H](F)[C@@](C)(O)[C@:1](C)([OH:2])[Br:3]>>CN[C@H](F)[C@@](C)(O)[C:1](C)=[O:2].[BrH:3]
broken C1-Br3, O2-H4; formed Br3-H4
ΔE = +0.32 ± 0.04 eV, Ea = 1.29 ± 0.03 eV

CN[C@H](F)[C@@](C)(O)[C@:1](Br)([CH3:2])[OH:3]>>CN[C@H](F)[C@@](C)(O)[C:1](Br)=[CH2:2].[OH2:3]
broken C1-O3, C2-H4; formed O3-H4
ΔE = +0.80 ± 0.03 eV, Ea = 3.31 ± 0.03 eV

CN[C@H](F)[C@@:1]([C@](C)(O)Br)([CH3:2])[OH:3]>>CN[C@H](F)[C:1]([C@](C)(O)Br)=[CH2:2].[OH2:3]
broken C1-O3, C2-H4; formed O3-H4
ΔE = +0.72 ± 0.03 eV, Ea = 3.31 ± 0.03 eV

CN[C@H](F)[C@@:1]([C@](C)(O)Br)([CH3:2])[OH:3]>>CN[C@H](F)[C:1]([C@](C)(O)Br)=[O:3].[CH4:2]
broken C1-C2, O3-H4; formed C2-H4
ΔE = +0.42 ± 0.03 eV, Ea = 3.88 ± 0.03 eV


C1CC12NC[NH:3][CH:2]2[F:1]>>C1CC12NC[N:3]=[CH:2]2.[FH:1]
broken F1-C2, N3-H4; formed F1-H4
ΔE = +0.42 ± 0.02 eV, Ea = 1.62 ± 0.02 eV

FC1NC[NH:1][C:2]12C[CH2:3]2>>FC1NC[N:1]=[C:2]1C[CH3:3]
broken N1-H4, C2-C3; formed C3-H4
ΔE = -0.82 ± 0.02 eV, Ea = 2.75 ± 0.09 eV

FC1C2(CC2)[NH:3][CH2:2][NH:1]1>>FC(C1([N:3]=[CH2:2])CC1)[NH2:1]
broken N1-C2, N3-H4; formed N1-H4
ΔE = +0.35 ± 0.02 eV, Ea = 2.87 ± 0.02 eV

FC1C2(CC2)[NH:3][CH2:2][NH:1]1>>FC(C1([NH2:3])CC1)[N:1]=[CH2:2]
broken N1-H4, C2-N3; formed N3-H4
ΔE = +0.33 ± 0.02 eV, Ea = 2.89 ± 0.02 eV

FC1NC[NH:1]C12C[CH2:2]2>>F[C@H]1NC[NH2+:1][C@]12C[CH-:2]2
broken C2-H3; formed N1-H3
ΔE = +3.04 ± 0.02 eV, Ea = 3.30 ± 0.02 eV

F[CH:1]1[NH:2]CN[C:3]12C[CH2:4]2>>F/[CH:1]=[C:3]1\C[CH2:4][NH:2]CN1
broken C1-N2, C3-C4; formed N2-C4
ΔE = -0.15 ± 0.02 eV, Ea = 3.59 ± 0.03 eV